Calculated relative energies of isomers, kcal/mol (gas phase, electronic energies; best shapes found; machine-learned potential)

COCOP(=O)(OC)OC  0
COP1(O)(OC)COCO1  32 ± 1
COC1OP1(O)(OC)OC  47 ± 1

C=C(C)COP(=O)(OC)OC  0
CC/C=C/OP(=O)(OC)OC  1 ± 1
C=CCCOP(=O)(OC)OC  2 ± 1
COP(=O)(OC)OCC1CC1  8 ± 1
COP1(O)(OCC2CC2)CO1  55 ± 1
COP1(O)(OC)OC1C1CC1  55 ± 1

CCC(=O)C(C)(O)CC#CBr  0
C=C=C(Br)O/C(CC)=C(\C)O  21 ± 1
C=C/C(Br)=[O+]\[C-](CC)C(=C)O  44 ± 2

CC(=O)CC(=O)SCB(O)O  0
O=CCCC(=O)SCB(O)O  5 ± 1
O=C(/C=C/CO)SCB(O)O  11 ± 1
O=C(/C=C\CO)SCB(O)O  12 ± 1
O=C(CC1CO1)SCB(O)O  22 ± 1
O=C(CC1CO1)OB(O)CS  27 ± 1
OB(O)CS/C(O)=C/C1CO1  43 ± 1

CSC(=O)Cc1ccncc1  0
CSC(=O)/C=C1/C=CN=CC1  25 ± 1
O=C1CC2=CC(CS1)N=CC2  44 ± 1
CSC(=O)CC1=CC=N[C]C1  84 ± 2

C=C(C)CSC(C)=O  0
C=C1CSC(C)(O)C1  2 ± 1
C=C1OC(C)(C)CS1  4 ± 1
C=C(CS)CC(C)=O  8 ± 1
C=C1OCC(C)CS1  13 ± 1
C=C(C)COC(C)=S  13 ± 1
C=C(C)CSC(=C)O  21 ± 1

O=C(CCCO)SCc1ccncc1  0
OCC/C=C(/O)SCc1ccncc1  19 ± 1
C=C1C=CN=CC1OC(=S)CCCO  45 ± 1

CS(=O)(=O)CSC(=O)CS  0
CSCC(=O)SCS(=O)O  4 ± 1
CS(=O)(=O)CS/C(O)=C\S  14 ± 1
CS(=O)(O)=CSC(=O)CS  33 ± 1
CS(=O)([O-])=C/[S+]=C(\O)CS  38 ± 1
C=S(=O)(O)CSC(=O)CS  45 ± 1
C=S1(=O)CSC(O)(CS)O1  46 ± 1

CSC(=O)CCO  0
COC(=S)CCO  14 ± 1
CS/C(O)=C/CO  20 ± 1
CS/C(O)=C\CO  23 ± 1
CSC1(O)CCO1  24 ± 1

CSC(=O)CCl  0
CSCC(=O)Cl  0
COC(=S)CCl  14 ± 1
CS/C(O)=C\Cl  20 ± 1
CSC1(Cl)CO1  34 ± 1